Loss of hydrogen bromide, calculated reaction energy (electronic energies, gas phase; products apart, ions in contact; closed-shell steps only; from a machine-learned potential, ±0.6 kcal/mol)

reaction energy in kcal/mol
C[C@@H]1C[C@H](S)[C@@H]1[C@@H](O)Br | Br.C[C@@H]1C[C@H](S)[C@@H]1C=O | 15
CB(OC(C)Br)C(C)=N | Br.C=COB(C)C(C)=N | 22
C=C(C)[C@@](C)(Br)C(=O)[C@H](C)Cl | Br.C=C(C)C(=C)C(=O)C(C)Cl | 18
CCC([SiH3])(Br)CCO | Br.C/C=C(/[SiH3])CCO | 20
CCC#CC(F)Br | Br.CC=C=C=CF | 26
N#COC1(Br)CCOC1 | Br.N#COC1=COCC1 | 21
C=C1OC1CC(=O)Br | Br.O=C1C=CC(=O)C1 | -30
N[C@@H]1CC[C@H](CBr)N1S | Br.C=C1CCC(N)N1S | 14
CC[C@@H]1C[C@H](C)[C@](Cl)(Br)O1 | Br.CC(CC1CC1)C(=O)Cl | 19
[NH2+]=CBr | Br.C#[NH+] | 30
C[C@@](N)(Br)[C@@H]1CO1 | Br.C=C(N)C1CO1 | 19
CO/C=C(/Br)C(C)S | Br.COC=C=C(C)S | 28